Loss of bromomethane: 7 computed examples (electronic energies, gas phase; products apart; closed-shell steps only; machine-learned potential, ±0.6 kcal/mol)

reaction energy, barrier in kcal/mol
OC(O)(CBr)c1cccs1>>CBr.O=C(O)c1cccs1  -2.0  74.7
CC(OC=N)OCBr>>CBr.CC(=O)OC=N  -5.2  91.2
CC(C)(C)C(O)(O)CBr>>CBr.CC(C)(C)C(=O)O  -1.6  74.8
CN(C)C(O)(O)CBr>>CBr.CN(C)C(=O)O  -11.7  58.6
OCCC(O)(O)CBr>>CBr.O=C(O)CCO  -0.9  80.5
OC(O)(CBr)c1ccncc1>>CBr.O=C(O)c1ccncc1  -0.8  77.9
Cc1ccc(C(O)(O)CBr)cc1>>CBr.Cc1ccc(C(=O)O)cc1  -2.5  77.5